Lowest calculated barriers found (gas phase, electronic energies; machine-learned potential)

{"reactant": "FSC(=S)C1=C[C@@H]2C[C@@H]2O1", "reactions_kj_mol": [{"product": "FS/C([S-])=C1/C=CCC=[O+]1", "barrier": 68, "reaction_energy": 62, "error": 3, "type": "ring opening"}]}

{"reactant": "CC#CC(C)C(=O)[O-]", "reactions_kj_mol": [{"product": "CC1=[C-]C(C)C(=O)O1", "barrier": 97, "reaction_energy": 77, "error": 2, "type": "ring closure (ring of 5)"}, {"product": "[CH2-]C#CC(C)C(=O)O", "barrier": 152, "reaction_energy": 110, "error": 1, "type": "[1,6] hydrogen shift"}, {"product": "CC#C/C(C)=C(/[O-])O", "barrier": 195, "reaction_energy": 51, "error": 1, "type": "[1,3] hydrogen shift"}]}